Computed reactant, transition state and product (gas phase, no zero-point energy; ±2 kJ/mol)

CC#C/C(=C/O)N=S → CC#C/C(C=O)=N/S ([1,5] hydrogen shift)

13
reactant, positions in Å
C 1.51 0.64 -2.54
C 0.73 0.43 -1.33
C 0.08 0.26 -0.33
C -0.68 0.04 0.87
C -0.21 -0.94 1.74
O -0.76 -1.27 2.87
N -1.78 0.81 1.05
S -2.74 0.69 2.34
H 1.90 -0.30 -2.92
H 0.89 1.10 -3.31
H 2.35 1.31 -2.35
H 0.69 -1.49 1.49
H -1.59 -0.70 3.00

13
transition state, 5 kJ/mol above the reactant
C 1.52 0.64 -2.54
C 0.74 0.43 -1.33
C 0.08 0.27 -0.33
C -0.68 0.05 0.86
C -0.20 -0.95 1.75
O -0.76 -1.26 2.84
N -1.77 0.79 1.07
S -2.70 0.61 2.40
H 1.90 -0.30 -2.92
H 0.90 1.09 -3.32
H 2.36 1.30 -2.35
H 0.71 -1.50 1.49
H -1.70 -0.57 2.94

13
product, -44 kJ/mol relative to the reactant
C 1.52 0.64 -2.55
C 0.74 0.43 -1.33
C 0.06 0.28 -0.34
C -0.66 0.03 0.87
C -0.08 -1.04 1.73
O -0.53 -1.40 2.79
N -1.72 0.73 1.10
S -2.74 0.64 2.40
H 1.90 -0.30 -2.92
H 0.90 1.09 -3.32
H 2.36 1.30 -2.35
H 0.84 -1.49 1.32
H -2.19 -0.32 3.16

Bond lengths, start to saddle to product (Å; atoms in order): O6–H13 1.02, 1.17, 2.01; S8–H13 1.92, 1.64, 1.35


OC#C/C(=C\O)CO → O=CC(=C=CO)CO ([1,5] hydrogen shift)

14
reactant, positions in Å
O 1.53 0.21 3.02
C 0.89 0.16 1.88
C 0.26 0.02 0.86
C -0.46 -0.11 -0.37
C -1.65 0.49 -0.51
O -2.27 1.21 0.45
C 0.16 -0.90 -1.49
O 1.36 -0.31 -1.97
H 2.08 1.00 3.05
H -2.22 0.44 -1.42
H -1.70 1.21 1.23
H -0.52 -0.93 -2.33
H 0.35 -1.92 -1.16
H 1.95 -0.21 -1.22

14
transition state, 145 kJ/mol above the reactant
O 0.56 0.40 3.13
C 0.44 0.52 1.81
C 0.52 -0.29 0.80
C -0.27 -0.47 -0.31
C -1.34 0.45 -0.32
O -1.61 1.26 0.62
C 0.20 -1.08 -1.60
O 1.14 -0.27 -2.29
H 0.60 1.28 3.52
H -1.86 0.60 -1.27
H -0.47 1.29 1.28
H -0.65 -1.20 -2.27
H 0.62 -2.07 -1.40
H 1.86 -0.08 -1.69

14
product, -27 kJ/mol relative to the reactant
O 0.57 -0.34 3.07
C 0.73 0.45 1.97
C 0.18 0.17 0.82
C -0.39 -0.05 -0.34
C -1.73 0.53 -0.65
O -2.32 1.32 0.04
C 0.25 -0.87 -1.43
O 0.49 -0.09 -2.59
H 0.98 0.09 3.82
H -2.17 0.17 -1.60
H 1.35 1.33 2.08
H -0.44 -1.66 -1.75
H 1.16 -1.34 -1.06
H 1.10 0.61 -2.35

Bond lengths, start to saddle to product (Å; atoms in order): O6–H11 0.97, 1.31, 4.19; C2–H11 2.87, 1.31, 1.08


C[C@@H]1CN[C@](C)(Cl)C1 → CC1=NCC(C)C1.Cl (loss of hydrogen chloride)

20
reactant, positions in Å
C -1.96 0.93 -1.13
C -0.47 0.68 -1.03
C -0.11 -0.80 -1.25
N 0.96 -1.04 -0.28
C 0.64 -0.34 0.89
C 1.75 -0.29 1.90
Cl -0.82 -1.16 1.79
C 0.13 1.00 0.36
H -2.49 0.35 -0.37
H -2.34 0.65 -2.11
H -2.19 1.99 -0.97
H 0.05 1.28 -1.78
H 0.24 -1.01 -2.26
H -0.98 -1.43 -1.05
H 1.18 -2.02 -0.12
H 2.61 0.21 1.45
H 1.45 0.26 2.79
H 2.04 -1.30 2.20
H 0.98 1.67 0.27
H -0.60 1.45 1.04

20
transition state, 56 kJ/mol above the reactant
C -1.84 1.17 -1.31
C -0.42 0.69 -1.08
C -0.29 -0.84 -1.12
N 0.79 -1.10 -0.16
C 0.99 -0.13 0.66
C 1.86 -0.23 1.85
Cl -0.83 -2.16 1.93
C 0.14 1.04 0.31
H -2.50 0.75 -0.56
H -2.20 0.86 -2.29
H -1.89 2.25 -1.26
H 0.25 1.11 -1.84
H -0.04 -1.24 -2.09
H -1.17 -1.34 -0.70
H 1.00 -2.04 0.14
H 2.69 0.46 1.75
H 1.27 0.04 2.72
H 2.22 -1.25 1.99
H 0.68 1.99 0.35
H -0.65 1.06 1.06

20
product, 11 kJ/mol relative to the reactant
C -1.80 1.43 -1.42
C -0.48 0.78 -1.05
C -0.55 -0.75 -0.95
N 0.41 -1.13 0.09
C 0.74 -0.11 0.78
C 1.67 -0.17 1.94
Cl 1.35 -3.86 0.93
C 0.07 1.17 0.33
H -2.55 1.23 -0.66
H -2.16 1.05 -2.37
H -1.69 2.51 -1.51
H 0.27 1.03 -1.80
H -0.31 -1.26 -1.88
H -1.54 -1.09 -0.63
H 0.92 -2.66 0.50
H 2.53 0.47 1.77
H 1.16 0.19 2.83
H 2.00 -1.19 2.11
H 0.76 2.02 0.31
H -0.73 1.41 1.03

Changing bonds at start, saddle and product (Å; atoms numbered as listed): N4–H15 1.01, 1.02, 1.66; C5–Cl7 1.90, 3.00, 3.81; Cl7–H15 2.89, 2.56, 1.35